Computed barriers and reaction energies (gas phase, no zero-point energy; reactants and products apart; closed-shell steps only; machine-learned potential)

CCC[S:1][CH2:2][F:3]>>CCC[S+:1]([CH2-:2])[F:3]
broken C2–F3; formed S1–F3
activation energy 60.5 ± 0.5 kcal/mol; ΔE 31.0 ± 0.4 kcal/mol

CC[CH2:1][S:2][CH2:3][F:4]>>CC[CH2:1][F:4].[S:2]=[CH2:3]
broken C1–S2, C3–F4; formed C1–F4
activation energy 80.6 ± 0.5 kcal/mol; ΔE 24.6 ± 0.4 kcal/mol


C#C[C:1]1([SH:2])C(=[NH:4])[O:3]1>>C#C[C:1](C(=[O:3])[NH2:4])=[S:2]
broken C1–O3, S2–H5; formed N4–H5
activation energy 7.6 ± 0.5 kcal/mol; ΔE -42.6 ± 0.5 kcal/mol

C#C[C:1]1(S)[O:2][C:3]1=N>>C#C[C:1]S.N=[C:3]=[O:2]
broken C1–O2, C1–C3
activation energy 22.8 ± 0.5 kcal/mol; ΔE 14.2 ± 0.5 kcal/mol


CCCC(C)[O:1][CH2:2][OH:3]>>CCCC(C)[OH:1].[CH2:2]=[O:3]
broken O1–C2, O3–H4; formed O1–H4
activation energy 46.7 ± 0.3 kcal/mol; ΔE 17.1 ± 0.3 kcal/mol

CCC[CH:1](C)[O:2][CH2:3]O>>CCC[CH2:1]C.O[CH:3]=[O:2]
broken C1–O2, C3–H4; formed C1–H4
activation energy 90.7 ± 0.3 kcal/mol; ΔE -8.8 ± 0.3 kcal/mol

CC(OCO)[CH2:3][CH2:2][CH3:1]>>CC(OCO)[CH3:3].[CH2:1]=[CH2:2]
broken C1–H4, C2–C3; formed C3–H4
activation energy 99.0 ± 2.0 kcal/mol; ΔE 25.1 ± 0.3 kcal/mol


CC(F)=[C:1]=[S:2].CN1C(N)=C[CH2:3]1>>C/C(F)=[CH:1]/[S:2][CH:3]1C=C(N)N1C
broken C3–H4; formed C1–H4, S2–C3
activation energy 30.4 ± 2.1 kcal/mol; ΔE -35.6 ± 0.8 kcal/mol

CN1[CH2:3]C=[C:4]1N.C[C:1](F)=[C:2]=S>>CN1[CH:3]=C[C@:4]1(N)[C@@:1](C)(F)[CH:2]=S
broken C3–H5; formed C1–C4, C2–H5
activation energy 42.8 ± 0.8 kcal/mol; ΔE -29.6 ± 0.8 kcal/mol